Computed reactions, easiest found (gas phase, no zero-point energy; reactants and products apart)

reaction, reaction energy, barrier (kcal/mol)
O=CSC1(F)NNCO1 -> FC1=NNCO1.OC=S | 18.7 ± 0.6 | 24.3 ± 0.6
CO[SiH2]N(CN)CCN -> C=NCCN.CO[SiH2]N | 13.4 ± 0.6 | 43.2 ± 0.6
CO[SiH2]N(CN)CCN -> C=N.CO[SiH2]NCCN | 19.7 ± 0.6 | 66.3 ± 0.7
CO[SiH2]N(CN)CCN -> CO[SiH3].N/C=N/CCN | 32.4 ± 0.6 | 67.2 ± 0.7
CO[SiH2]N(CN)CCN -> C=CN(CN)[SiH2]OC.N | 13.2 ± 0.6 | 76.6 ± 0.6
CO[SiH2]N(CN)CCN -> CO[SiH](CN)NCCN | -8.5 ± 0.6 | 98.0 ± 0.7
CO[SiH2]N(CN)CCN -> C[SiH](O)N(CN)CCN | -25.3 ± 0.6 | 105.3 ± 2.1
COn1oo[pH]oc1=O -> CON1O[PH](=O)OC1=O | -101.6 ± 0.6 | 2.6 ± 0.6
CCC(C)(Cl)/C(F)=N/CCl -> C=N[C@@](F)(Cl)[C@@](C)(Cl)CC | 5.5 ± 0.7 | 51.6 ± 0.7
CCC(C)(Cl)/C(F)=N/CCl -> C/C=C(C)/C(F)=N/CCl.Cl | 13.3 ± 0.7 | 55.1 ± 0.7
CCC(C)(Cl)/C(F)=N/CCl -> C=C(CC)/C(F)=N/CCl.Cl | 15.4 ± 0.7 | 55.2 ± 0.7
CCC(C)(Cl)/C(F)=N/CCl -> CC/C(C)=C(F)\N=C\Cl.Cl | 16.9 ± 0.7 | 61.8 ± 0.7
CCC(C)(Cl)/C(F)=N/CCl -> CC/C(C)=C(F)/N=C/Cl.Cl | 17.0 ± 0.7 | 62.7 ± 0.7
C#CC1(F)CN1.OC1(CS)CC1 -> C=C(SCC1(O)CC1)C1(F)CN1 | -39.5 ± 0.8 | 51.5 ± 2.2
COC1C=C(N)COC1 -> C=O.NC1C=CCOC1 | 14.8 ± 0.6 | 51.9 ± 0.6
COC1C=C(N)COC1 -> C=C(N)/C=C/OC.C=O | 26.4 ± 0.6 | 53.7 ± 0.6
COC1C=C(N)COC1 -> CO.NC1=COCC=C1 | 15.8 ± 0.6 | 61.6 ± 0.7
COC1C=C(N)COC1 -> CO.N=C1C=CCOC1 | 12.0 ± 0.6 | 68.9 ± 0.6
COC1C=C(N)COC1 -> C=C(N)CC(C=O)OC | -0.6 ± 0.6 | 82.0 ± 0.6
COC1C=C(N)COC1 -> C=C(/C=C(/N)CO)OC | 3.9 ± 0.6 | 82.3 ± 0.6
CC(N)CNO.CCC1=C[SiH2]1 -> CC/C=C/[SiH2]ONCC(C)N | -64.7 ± 0.8 | 21.8 ± 0.8
CC(N)CNO.CCC1=C[SiH2]1 -> CCC1=C[Si@@H]1ONC[C@@H](C)N.[H][H] | -18.6 ± 0.8 | 31.7 ± 0.8
CC(=C=C=O)OC#N -> CC#CC(=O)N=C=O | -30.3 ± 0.6 | 15.1 ± 0.6
CC(=C=C=O)OC#N -> C=C=C=C=O.N=C=O | 2.0 ± 0.6 | 36.0 ± 0.6
CC(=C=C=O)OC#N -> C=C(C#CO)OC#N | 24.3 ± 0.6 | 81.0 ± 0.6